Computed reactant, transition state and product (electronic energies, gas phase; from a machine-learned potential, ±0.7 kcal/mol)

C/C=N/SC(C)C(O)=S → C/C=N/[SH+]C(C)C(=O)[S-] ([1,4] hydrogen shift)

18
reactant, positions in Å
C 0.424 -1.928 -2.841
C 0.534 -0.576 -2.223
N 0.350 -0.425 -0.967
S 0.474 1.164 -0.379
C 0.359 0.885 1.422
C -0.429 -0.373 1.779
C -0.328 2.092 2.043
O -1.402 2.542 1.394
S 0.149 2.729 3.454
H 1.377 -2.218 -3.285
H -0.315 -1.914 -3.643
H 0.134 -2.661 -2.093
H 0.770 0.264 -2.881
H 1.361 0.832 1.835
H -1.433 -0.340 1.361
H 0.072 -1.257 1.397
H -0.496 -0.431 2.865
H -1.436 2.110 0.524

18
transition state, 34.6 kcal/mol above the reactant
C 0.463 -1.862 -2.877
C 0.450 -0.557 -2.168
N 0.009 -0.478 -0.967
S 0.063 1.115 -0.335
C 0.296 0.879 1.456
C -0.428 -0.344 1.982
C -0.302 2.213 2.003
O -1.098 2.776 1.220
S 0.202 2.614 3.539
H 1.450 -2.043 -3.300
H -0.242 -1.826 -3.710
H 0.188 -2.668 -2.203
H 0.813 0.319 -2.708
H 1.369 0.840 1.622
H -1.497 -0.268 1.780
H -0.049 -1.265 1.550
H -0.280 -0.351 3.059
H -1.247 1.405 -0.179

18
product, +30.4 kcal/mol relative to the reactant
C 0.716 -1.814 -2.708
C 0.436 -0.525 -2.020
N -0.383 -0.460 -1.042
S -0.505 1.161 -0.395
C 0.165 0.840 1.278
C -0.466 -0.333 1.992
C -0.178 2.219 1.834
O -0.819 2.865 0.943
S 0.268 2.640 3.366
H 1.781 -2.037 -2.646
H 0.467 -1.728 -3.766
H 0.143 -2.618 -2.258
H 0.960 0.364 -2.387
H 1.237 0.701 1.140
H -1.542 -0.186 2.090
H -0.273 -1.271 1.479
H -0.038 -0.361 2.992
H -1.806 1.041 -0.128

Bond lengths, start to saddle to product (Å; atoms in order): O8-H18 0.97, 1.96, 2.33; S4-H18 2.31, 1.35, 1.33


FC(F)(F)C([SiH3])c1ccccc1 → FC(F)(F)C1[SiH2]C12C=CCC=C2

21
reactant, positions in Å
C -0.570 -1.231 1.010
C -1.743 -1.914 0.715
C -2.429 -1.644 -0.463
C -1.937 -0.683 -1.338
C -0.769 0.010 -1.038
C -0.069 -0.264 0.139
C 1.195 0.483 0.501
Si 0.825 2.326 0.765
C 2.325 0.230 -0.465
F 2.569 -1.075 -0.631
F 3.464 0.785 -0.024
F 2.091 0.741 -1.684
H -0.034 -1.450 1.925
H -2.117 -2.658 1.404
H -3.339 -2.176 -0.696
H -2.463 -0.466 -2.257
H -0.400 0.757 -1.725
H 1.560 0.101 1.458
H 0.290 2.908 -0.477
H 2.038 3.050 1.181
H -0.192 2.388 1.828

21
transition state, 64.0 kcal/mol above the reactant
C -0.260 -1.269 1.088
C -1.611 -1.227 1.212
C -2.289 -0.345 0.286
C -1.807 -0.425 -1.076
C -0.458 -0.453 -1.222
C 0.311 -0.500 0.004
C 1.604 0.224 0.221
Si 0.198 1.433 0.711
C 2.515 0.464 -0.934
F 2.955 -0.681 -1.484
F 3.597 1.151 -0.552
F 1.937 1.159 -1.928
H 0.388 -1.752 1.805
H -2.136 -1.688 2.035
H -3.348 -0.177 0.436
H -2.477 -0.310 -1.914
H 0.032 -0.348 -2.179
H 2.169 -0.165 1.063
H 0.175 2.573 -0.217
H 0.332 1.740 2.144
H -1.529 0.809 0.627

21
product, +42.7 kcal/mol relative to the reactant
C -0.420 -0.494 1.389
C -1.615 -1.081 1.303
C -2.494 -0.981 0.096
C -1.825 -0.274 -1.042
C -0.627 0.309 -0.957
C 0.164 0.322 0.298
C 1.727 0.220 0.214
Si 1.111 1.868 0.774
C 2.400 -0.009 -1.094
F 2.039 -1.166 -1.668
F 3.730 -0.054 -0.940
F 2.146 0.958 -1.993
H 0.166 -0.605 2.296
H -1.979 -1.661 2.142
H -2.806 -1.982 -0.221
H -2.358 -0.235 -1.984
H -0.216 0.803 -1.826
H 2.139 -0.444 0.965
H 1.164 2.984 -0.173
H 1.272 2.201 2.193
H -3.425 -0.465 0.357

Changing bonds at start, saddle and product (Å; atoms numbered as listed): Si8-H21 1.47, 1.84, 5.12; C3-H21 5.15, 1.42, 1.10; C6-Si8 2.81, 2.06, 1.87


C=C1N=C=C(C=N)C=N1 → C=C=N/C=C(\C#N)C=N (ring opening)

14
reactant, positions in Å
C 0.436 1.014 -3.089
C 0.243 0.645 -1.820
N -0.310 1.549 -0.815
C -0.468 1.147 0.300
C -0.261 0.012 1.011
C -0.488 -0.393 2.372
N -0.194 -1.573 2.771
C 0.314 -0.872 -0.032
N 0.526 -0.590 -1.262
H 0.177 2.006 -3.413
H 0.857 0.303 -3.779
H -0.917 0.373 3.018
H -0.419 -1.677 3.756
H 0.556 -1.861 0.346

14
transition state, 4.4 kcal/mol above the reactant
C 0.451 1.001 -3.101
C 0.311 0.492 -1.884
N -0.389 1.703 -0.751
C -0.474 1.159 0.295
C -0.246 -0.020 0.976
C -0.480 -0.391 2.351
N -0.197 -1.562 2.784
C 0.309 -0.911 0.003
N 0.523 -0.617 -1.239
H 0.158 2.013 -3.314
H 0.869 0.367 -3.864
H -0.909 0.391 2.978
H -0.429 -1.639 3.769
H 0.555 -1.902 0.366

14
product, -25.1 kcal/mol relative to the reactant
C 0.824 0.693 -3.041
C 0.248 -0.113 -2.188
N -0.947 2.370 -0.046
C -0.689 1.300 0.317
C -0.364 -0.013 0.785
C -0.276 -0.223 2.243
N -0.002 -1.370 2.722
C -0.158 -1.021 -0.088
N -0.329 -0.912 -1.459
H 0.439 1.694 -3.158
H 1.683 0.366 -3.603
H -0.457 0.662 2.854
H 0.024 -1.336 3.737
H 0.058 -2.009 0.292

Bond lengths, start to saddle to product (Å; atoms in order): C2-N3 1.46, 1.80, 3.49